Isomers, calculated energies in kcal/mol (gas phase, electronic energies; best shapes found; ±0.6 kcal/mol)

CO[Si@](C)(Cl)[C@](C)(C#N)CS < CO[Si@](C)(Cl)[C@]1(C)[C]NSC1 < [CH2-][Si](Cl)(OC)[SH+]CC(C)C#N
0.0, 40.9, 53.3

CN1CCCCC1=S < CN1CCCC=C1S < C=CCC/C(S)=N/C
0.0, 17.5, 26.7

CCP(COC)SC < C=P(C)(CSC)OC < COCP(C)CSC < COC(CSC)PC
0.0, 7.7, 9.7, 15.1

CO[Si]1(C)NCN=C1N < CO[SiH]1CNCN=C1N < C=NC[SiH](OC)C(=N)N < C=N[C@H](N)[Si@@H](C=N)OC < CO[Si]1=C(N)[N-]C[NH2+]C1
0.0, 35.9, 44.3, 61.4, 72.8